[1,6] hydrogen shift, calculated barrier and reaction energy (electronic energies, gas phase; closed-shell steps only)

barrier, reaction energy in kcal/mol
CCC(O)=[N+]=C=C([O-])Br → CCC(=O)N=C=C(O)Br: 20.5 ± 1.0, -3.6 ± 0.6
CCN(O)/C=N\C(=O)C#N → CC/[N+]([O-])=C/N=C(/O)C#N: 32.6 ± 0.7, 14.4 ± 0.7
C#CC(=C=O)/N=C(/F)N(C)S → C#C/C(C=O)=N\C(F)=[N+](\C)[S-]: 37.1 ± 0.8, 4.6 ± 0.8
C=C/C=C(\N=O)NS[SiH3] → C=C/C=C(\[N-]O)N[S+]=[SiH2]: 44.3 ± 2.1, 25.6 ± 2.1
CCC(O)=[N+]=C=C([O-])Br → C/C=C(\O)N=C=C(O)Br: 44.3 ± 0.7, 9.8 ± 0.7
C=CN(N)/C=C\N → C/C=[N+](\N)[CH-]C=N: 45.5 ± 0.6, 17.2 ± 0.5
C/C=C(\CC)N=C=C(C)N → CCC(CC)=N[C]C(C)=N: 59.6 ± 0.7, 10.0 ± 0.7